Loss of ethane, calculated barrier (gas phase, no zero-point energy; closed-shell steps only; machine-learned potential)

barrier in kcal/mol
CC[C@@H](S)[C@@H](C)C1CC1 | CC.CC(C=S)C1CC1 | 81.1 ± 0.6
[BH3-]N(C#[O+])CC | BN=C=O.CC | 59.5 ± 0.5
CC[C@@](C)([C@@H](C)S)N(C)C | C/C(S)=C(/C)N(C)C.CC | 102.3 ± 0.7
CC[C@@]1(F)N=CC[C@H]1C | CC.CC1C=CN=C1F | 77.0 ± 0.6
CCCNC(F)=C=O | C=NC(F)=C=O.CC | 102.2 ± 0.6
CCC(N)(OC)C(=O)F | CC.COC(=N)C(=O)F | 106.9 ± 0.6
CCC1(N)CCPC1 | CC.NC1=CCPC1 | 107.0 ± 2.1
CC[C@@](N)(F)[C@H](N)PC | CC.CPC(N)C(=N)F | 105.2 ± 0.6
CC#C[C@@H](S)[C@H](S)CC | CC.CC#CC(S)C=S | 81.0 ± 0.6
CCC1(N)CCPC1 | CC.N=C1CCPC1 | 101.5 ± 0.6
CCC1(O)C[SiH2]SC1=S | CC.O=C1C[SiH2]SC1=S | 92.3 ± 0.6